Reactions found by calculation (gas phase, electronic energies; products apart; closed-shell steps only)

reactant: C(/C=[CH:2]/c1ccncc1)=[CH2:1]
product: C1=C[CH:2](c2ccncc2)[CH2:1]1
bonds: formed C1–C2
barrier: 43.5 ± 0.7 kcal/mol
reaction energy: 14.2 ± 0.7 kcal/mol

---

reactant: CP(C)C(/C=C/[CH:2](C)C)=[CH2:1]
product: CP(C)/C(=C/C=[C:2](C)C)[CH3:1]
bonds: broken C2–H3; formed C1–H3
barrier: 68.6 ± 0.7 kcal/mol
reaction energy: -3.6 ± 0.7 kcal/mol

reactant: CC(/[CH:2]=C/C(P(C)C)=[CH2:1])[CH3:3]
product: C[C@H]1[C@H:2](/C=C(/P(C)C)[CH3:1])[CH2:3]1
bonds: broken C3–H4; formed C1–H4, C2–C3
barrier: 71.7 ± 0.7 kcal/mol
reaction energy: 7.5 ± 0.7 kcal/mol

reactant: CC(C)/C=C/C(P(C)[CH3:2])=[CH2:1]
product: CC(C)/C=C/C(=P(C)=[CH2:2])[CH3:1]
bonds: broken C2–H3; formed C1–H3
barrier: 72.7 ± 2.1 kcal/mol
reaction energy: 32.5 ± 0.7 kcal/mol

---

reactant: C=CC(=C)c1cc[c:2]([CH3:3])[cH:1]c1
product: C=CC(=C)C1=C[C@@H:1]2[C@H:2](C=C1)[CH2:3]2
bonds: broken C3–H4; formed C1–C3, C2–H4
barrier: 87.8 ± 2.1 kcal/mol
reaction energy: 37.1 ± 0.4 kcal/mol

---

reactant: N#CC/[CH:2]=C/C(O)=[CH2:1]
product: N#CC[CH:2]1C=C(O)[CH2:1]1
bonds: formed C1–C2
barrier: 45.6 ± 0.6 kcal/mol
reaction energy: 8.9 ± 0.6 kcal/mol

reactant: N#CC/C=C/C(=[CH2:1])[OH:2]
product: N#CC/C=C/C([CH3:1])=[O:2]
bonds: broken O2–H3; formed C1–H3
barrier: 58.8 ± 0.6 kcal/mol
reaction energy: -9.1 ± 0.6 kcal/mol

reactant: N#CC/[CH:3]=[CH:2]/C(=[CH2:1])[OH:4]
product: N#CC[CH2:3][CH:2]1C(=[O:4])[CH2:1]1
bonds: broken O4–H5; formed C1–C2, C3–H5
barrier: 61.5 ± 0.6 kcal/mol
reaction energy: 17.2 ± 0.6 kcal/mol

reactant: N#CC/C=C/[C:2](=[CH2:1])[OH:3]
product: N#CC/C=C/[C:2]#[CH:1].[OH2:3]
bonds: broken C1–H4, C2–O3; formed O3–H4
barrier: 84.5 ± 0.6 kcal/mol
reaction energy: 32.1 ± 0.6 kcal/mol

---

reactant: C=CC/[CH:2]=C/C([Si](C)(C)C)=[CH2:1]
product: C=CC[CH:2]1C=C([Si](C)(C)C)[CH2:1]1
bonds: formed C1–C2
barrier: 44.0 ± 0.8 kcal/mol
reaction energy: 9.0 ± 0.8 kcal/mol

---

reactant: CC(C)C(/C=[CH:2]\[Si](C)(C)C)=[CH2:1]
product: CC(C)C1=C[CH:2]([Si](C)(C)C)[CH2:1]1
bonds: formed C1–C2
barrier: 38.7 ± 0.8 kcal/mol
reaction energy: 5.1 ± 0.8 kcal/mol

reactant: CC(C)C(/C=[CH:2]\[Si:3](C)(C)[CH3:4])=[CH2:1]
product: CC(C)C1=C[CH:2]([CH3:4])[Si:3](C)(C)[CH2:1]1
bonds: broken Si3–C4; formed C1–Si3, C2–C4
barrier: 72.7 ± 0.8 kcal/mol
reaction energy: -16.1 ± 0.8 kcal/mol